[R]C1CCC1=O: computed barriers for 16 substituents R (gas phase, no zero-point energy; closed-shell steps only; lowest routes found)

R = silyl: O=C1CCC1[SiH3] → O=C=CCC[SiH3]

| R | barrier (kJ/mol) | reaction energy (kJ/mol) |
|---|---|---|
| trimethylsilyl | 328 ± 3 | +28 ± 3 |
| amino | 342 ± 2 | +14 ± 2 |
| cyclobutyl | 331 ± 2 | +16 ± 2 |
| 2-hydroxyethyl | 349 ± 1 | +25 ± 1 |
| silyl | 334 ± 2 | +19 ± 2 |
| ethyl | 333 ± 1 | +14 ± 1 |
| oxiranyl | 329 ± 1 | +7 ± 1 |
| 2-oxopropyl | 335 ± 2 | +16 ± 2 |
| allyl | 342 ± 1 | +14 ± 1 |
| dihydroxyboryl | 323 ± 2 | +29 ± 2 |
| isopropyl | 333 ± 1 | +16 ± 1 |
| methyl | 334 ± 1 | +14 ± 1 |
| H | 338 ± 1 | +5 ± 1 |
| dimethylphosphino | 340 ± 2 | +23 ± 2 |
| acetamido | 335 ± 3 | +12 ± 3 |
| difluoromethyl | 344 ± 2 | +7 ± 2 |